Computed reactions, easiest found (gas phase, no zero-point energy; relative to separate molecules; from a machine-learned potential, ±0.04 eV)

Reactions of C=COC.c1ccncc1

| product | reaction energy (eV) | barrier (eV) | kind |
|---|---|---|---|
| CO[C@H]1C[C@H]2C=C[C@@H]1C=N2 | -0.08 | 1.39 | [4+2] cycloaddition |
| CO[C@H]1C[C@H]2C=C[C@@H]1N=C2 | -0.08 | 1.48 | [4+2] cycloaddition |
| COC1CN2C=CC1C=C2 | 0.77 | 2.18 | [4+2] cycloaddition |
| CO/C=C\C1C=CCC=N1 | 0.52 | 2.45 | addition |
| C=C(OC)C1C=CCC=N1 | 0.32 | 2.71 | addition |
| C=C(OC)C1C=CCN=C1 | 0.32 | 2.77 | addition |
| CO/C=C/C1C=CNC=C1 | 0.30 | 2.89 | addition |
| C=COCC1C=CCN=C1 | 0.40 | 3.33 | addition |

---

Reactions of C=COC.C=Cc1ccccn1

| product | reaction energy (eV) | barrier (eV) | kind |
|---|---|---|---|
| C=CC1=N[C@H]2C=C[C@@H]1C[C@@H]2OC | -0.17 | 1.45 | [4+2] cycloaddition |
| C=CC1=N[C@H]2C=C[C@@H]1[C@H](OC)C2 | -0.17 | 1.46 | [4+2] cycloaddition |
| C=C[C@]12C=C[C@H](C=N1)[C@H](OC)C2 | 0.07 | 1.54 | [4+2] cycloaddition |
| C=C[C@H]1C=C[C@H](C(=C)OC)C=N1 | 0.53 | 2.69 | addition |
| C/C=C1/N=CC=CC1/C=C\OC | 0.33 | 2.74 | addition |

---

Reactions of C=COC.c1ccc(C2CC2)nc1

| product | reaction energy (eV) | barrier (eV) | kind |
|---|---|---|---|
| CO[C@H]1C[C@@H]2C=C[C@H]1C(C1CC1)=N2 | -0.16 | 1.39 | [4+2] cycloaddition |
| CO[C@H]1CCC=C2N=CC=C[C@@H]2C1 | -0.66 | 3.02 |  |
| C=COCC1C=CCN=C1C1CC1 | 0.48 | 3.25 | addition |

---

Reactions of C=COC.FC(F)(F)Oc1ccccn1

| product | reaction energy (eV) | barrier (eV) | kind |
|---|---|---|---|
| CO[C@H]1C[C@H]2C=C[C@@H]1N=C2OC(F)(F)F | -0.21 | 1.40 | [4+2] cycloaddition |
| CO[C@H]1C[C@H]2C=C[C@@H]1C(OC(F)(F)F)=N2 | -0.20 | 1.42 | [4+2] cycloaddition |
| CO[C@H]1C[C@@]2(OC(F)(F)F)C=C[C@@H]1C=N2 | -0.05 | 1.42 | [4+2] cycloaddition |
| C=C(OC)C1C=CCN=C1OC(F)(F)F | 0.13 | 2.65 | addition |

---

Reactions of C=COC.CC(=O)Oc1ccccn1

| product | reaction energy (eV) | barrier (eV) | kind |
|---|---|---|---|
| CO[C@H]1C[C@H]2C=C[C@]1(OC(C)=O)N=C2 | -0.08 | 1.45 | [4+2] cycloaddition |
| CO[C@H]1C[C@H]2C=C[C@@H]1N=C2OC(C)=O | -0.21 | 1.50 | [4+2] cycloaddition |
| CO[C@H]1C[C@@]2(OC(C)=O)C=C[C@@H]1C=N2 | -0.13 | 1.50 | [4+2] cycloaddition |
| CO[C@H]1CN2C=C[C@H]1C=C2OC(C)=O | 0.93 | 2.29 | [4+2] cycloaddition |

---

Reactions of C=COC.N#CCc1ccccn1

| product | reaction energy (eV) | barrier (eV) | kind |
|---|---|---|---|
| CO[C@H]1C[C@H]2C=C[C@@H]1C(CC#N)=N2 | -0.17 | 1.29 | [4+2] cycloaddition |
| CO[C@H]1C[C@@H]2C=C[C@@]1(CC#N)N=C2 | -0.13 | 1.53 | [4+2] cycloaddition |
| CO[C@H](C)[C@@H]1C=CC=N/C1=C/C#N | 0.14 | 1.74 | addition |